Computed reactions and their energies (electronic energies, gas phase; machine-learned potential, ±0.6 kcal/mol)

reactant: CC(=[NH:1])[O:2][S:3]C(F)=[C:4]=O
product: CC([NH:1][C:4](=O)C(F)=[S:3])=[O:2]
bonds: broken O2–S3; formed N1–C4
reaction energy: -47.0 kcal/mol

reactant: CC(=[NH:1])[O:2][S:3]C(F)=C=O
product: CC([NH:1][S:3]C(F)=C=O)=[O:2]
bonds: broken O2–S3; formed N1–S3
reaction energy: -16.2 kcal/mol

reactant: C[C:1](=N)[O:2]SC(F)=[C:3]=O
product: C[C:1](=N)/[C:3]([O-])=C(/F)[S+]=[O:2]
bonds: broken C1–O2; formed C1–C3
reaction energy: -5.0 kcal/mol